Calculated reactions and barriers (electronic energies, gas phase; reactants and products apart)

C[C:1]1([C:2](=O)[Cl:3])[CH2:4][O:5]1 → C[C:1]([CH2:4][Cl:3])=[O:5].[O+]#[C-:2] (loss of carbon monoxide): broken C1–C2, C2–Cl3, C4–O5; formed Cl3–C4; ΔE -14 ± 1 kcal/mol, Ea = 51 ± 1 kcal/mol

C[C:1]1([C:2](=O)[Cl:3])C[O:4]1 → C[C:1]1([Cl:3])C[O:4][C:2]1=O (rearrangement): broken C1–O4, C2–Cl3; formed C1–Cl3, C2–O4; ΔE -15 ± 1 kcal/mol, Ea = 52 ± 1 kcal/mol

C[C:1]1(C(=O)Cl)[CH2:2][O:3]1 → C[CH:1](C(=O)Cl)[CH:2]=[O:3] (rearrangement): broken C1–O3, C2–H4; formed C1–H4; ΔE -19 ± 1 kcal/mol, Ea = 56 ± 2 kcal/mol

O=C(Cl)[C:2]1([CH3:1])C[O:3]1 → O=C(Cl)[C:2](C[OH:3])=[CH2:1] (rearrangement): broken C1–H4, C2–O3; formed O3–H4; ΔE -10 ± 1 kcal/mol, Ea = 66 ± 1 kcal/mol


CC[OH:3].CP(C)C[C:1](O)=[O:2] → CC[O:3][C:1](O)(CP(C)C)[OH:2] (addition): broken O3–H4; formed C1–O3, O2–H4; ΔE -1 ± 1 kcal/mol, Ea = 38 ± 1 kcal/mol

CC[OH:3].CP(C)C[C:1](=O)[OH:2] → CC[O:3][C:1](=O)CP(C)C.[OH2:2] (exchange): broken C1–O2, O3–H4; formed C1–O3, O2–H4; ΔE -4 ± 1 kcal/mol, Ea = 42 ± 1 kcal/mol

CP(C)C[C:1](O)=[O:2].C[CH2:3]O → CP(C)C[C:1](O)([OH:2])[CH:3](C)O (addition): broken C3–H4; formed C1–C3, O2–H4; ΔE -6 ± 1 kcal/mol, Ea = 80 ± 1 kcal/mol

CP(C)C[C:1](=O)[OH:2].C[CH2:3]O → CP(C)C[C:1](=O)[CH:3](C)O.[OH2:2] (exchange): broken C1–O2, C3–H4; formed C1–C3, O2–H4; ΔE +4 ± 1 kcal/mol, Ea = 80 ± 1 kcal/mol

CC[OH:4].CP(C)[CH2:1][C:2](O)=[O:3] → CC[O:4][CH2:1]P(C)C.O[C:2][OH:3] (exchange): broken C1–C2, O4–H5; formed C1–O4, O3–H5; ΔE +59 ± 1 kcal/mol, Ea = 102 ± 1 kcal/mol